[1,3] hydrogen shift, calculated (electronic energies, gas phase; closed-shell steps only; machine-learned potential)

barrier, reaction energy in kJ/mol
CC(Cl)C(=S)C(C)(C)Cl | C/C(Cl)=C(\S)C(C)(C)Cl | 248 ± 3 | 30 ± 3
CC(=O)COC(=O)O | C/C(O)=C\OC(=O)O | 287 ± 1 | 50 ± 1
NCc1nc(Cl)co1 | N/C=C1/NC(Cl)=CO1 | 352 ± 2 | 113 ± 2
CC1=NP[C@H]2O[C@@H]1O[C@@]2(C)N | C[C@@H]1N=P[C@H]2O[C@@H]1O[C@@]2(C)N | 281 ± 3 | 13 ± 3
CN=C=C(S)/C(F)=N/C | C/N=C(\F)C(=S)/C=N/C | 234 ± 9 | -15 ± 3
O=C1ONC(=O)C(Br)O1 | O=C1ON=C(O)C(Br)O1 | 201 ± 3 | 14 ± 3
C=C(O)C1(SCC)NS1 | CCSC1(C(C)=O)NS1 | 252 ± 3 | -48 ± 3
CCC1CC12C=CC(=[NH2+])C=C2 | CC[C@H]1C[C@@]12C=CC(=N)C[CH+]2 | 363 ± 3 | 201 ± 3
C/C=N/C(C)(O)C=O | C=CNC(C)(O)C=O | 296 ± 2 | 28 ± 2
N/C([O-])=C/CC=O | N=C([O-])CCC=O | 184 ± 2 | -43 ± 2
C[SiH2]C1=CN1 | C[SiH2]C1C=N1 | 338 ± 9 | -98 ± 2
NC(=O)C(C/N=C\O)N=S | NC(=O)C(/C=N/C=[OH+])N[S-] | 194 ± 9 | 62 ± 9
SN1CCCN1 | [S-]N1CCC[NH2+]1 | 118 ± 2 | 80 ± 2
CC(N)CCC=O | CC(N)C/C=C/O | 297 ± 2 | 35 ± 2
N[C@H]1NNC=N[C@@H]1O | [NH3+]C1NNC=N[C-]1O | 321 ± 2 | 305 ± 2
CC(=O)C(N)(S)C(N)=O | CC(=O)C([NH3+])([S-])C(N)=O | 116 ± 3 | 29 ± 3
CNC=C=C1CCO1 | CN/C=C/C1=CCO1 | 343 ± 2 | -52 ± 2
COC(=O)COC(=O)O | CO/C(O)=C\OC(=O)O | 314 ± 2 | 133 ± 2
C[C@H]1SCC[C@H]([SiH3])C1=O | CC1SCCC([SiH3])=C1O | 259 ± 3 | 36 ± 3
C=C(C)CC1(CC=O)SN1C | C=C(C)CC1(/C=C/O)SN1C | 296 ± 3 | 38 ± 3
CC(=O)NC=O | CC(=O)/N=C/O | 196 ± 2 | 58 ± 2
CC(C)=C/C(O)=N/C=O | CC(C)=C=C(O)NC=O | 290 ± 3 | 106 ± 3
C[C@H](F)O[C@]1(Cl)CN[C@@H]1S | C[C@H](F)O[C@]1(Cl)C[NH2+][C@@H]1[S-] | 126 ± 3 | 58 ± 3
C[C@H](CN)[C@]1(F)CCO1 | C[C-](C[NH3+])C1(F)CCO1 | 270 ± 3 | 249 ± 3
C/C(CCN)=N\C(=N)N | C/C(=C/CN)NC(=N)N | 301 ± 3 | 13 ± 3